Easiest reactions found, calculated (gas phase, electronic energies; relative to separate molecules; products apart, ions in contact; machine-learned potential)

From C=COC.NC1=CC(=O)NC1=O

| product | barrier (kcal/mol) | reaction energy (kcal/mol) |
|---|---|---|
| CO[C@@H](C)[C@H]1C(=N)C(=O)NC1=O | 31.0 ± 0.8 | -17.0 ± 0.8 |
| CO[C@@H]1C[C@]2(N)C=C(NC2=O)O1 | 63.4 ± 0.8 | 54.1 ± 0.9 |
| CO[C@@H]1C[C@@H]2C(=O)NC(=C2N)O1 | 65.9 ± 0.8 | 49.5 ± 0.8 |


From C=COC.O=C1C=C(c2ccco2)C(=O)N1

| product | barrier (kcal/mol) | reaction energy (kcal/mol) |
|---|---|---|
| COC(C)OC1=NC(=O)C=C1c1ccco1 | 32.9 ± 1.1 | -0.9 ± 1.1 |


From CN.CSC1=CC(=O)NC1=O

| product | barrier (kcal/mol) | reaction energy (kcal/mol) |
|---|---|---|
| CNC1(O)C=C(SC)C(=O)N1 | 36.5 ± 0.8 | 0.9 ± 0.8 |
| CNC(=O)/C=C(/SC)C(N)=O | 41.2 ± 0.8 | -10.9 ± 0.8 |
| CNC1(SC)C=C(O)NC1=O | 70.6 ± 0.8 | 5.0 ± 0.8 |


From CC(C)C1=CC(=O)NC1=O.CN

| product | barrier (kcal/mol) | reaction energy (kcal/mol) |
|---|---|---|
| CNC1(O)NC(=O)C=C1C(C)C | 33.9 ± 0.9 | -1.2 ± 0.8 |
| CNC(=O)/C=C(\C(N)=O)C(C)C | 38.1 ± 0.8 | -9.9 ± 0.8 |
| CNC(=O)NC(=O)/C=C/C(C)C | 69.1 ± 0.8 | -4.1 ± 0.8 |


From CN.O=C1C=C(C2CC2)C(=O)N1

| product | barrier (kcal/mol) | reaction energy (kcal/mol) |
|---|---|---|
| CNC1(O)NC(=O)C=C1C1CC1 | 33.0 ± 0.9 | -1.6 ± 0.8 |
| CNC1(C2CC2)CC(=O)NC1=O | 35.5 ± 0.8 | -16.9 ± 0.8 |
| CN[C@@H]1C(=O)NC(=O)[C@H]1C1CC1 | 40.0 ± 0.8 | -14.2 ± 0.8 |
| CN/C=C(\C(N)=O)C1CC1.[C-]#[O+] | 79.7 ± 0.8 | 2.9 ± 0.8 |
| C[NH2+]C1(C2CC2)CC([O-])=NC1=O | 93.3 ± 0.9 | 10.6 ± 0.9 |


From CN.O=C1C=C(Cl)C(=O)N1

| product | barrier (kcal/mol) | reaction energy (kcal/mol) |
|---|---|---|
| CN.O=C1C=C(Cl)C(O)=N1 | 11.1 ± 0.7 | 19.9 ± 0.7 |
| CNC1(O)NC(=O)C=C1Cl | 29.9 ± 0.7 | -5.4 ± 0.7 |
| CNC1(Cl)C=C(O)NC1=O | 65.4 ± 0.7 | -2.9 ± 0.7 |


From CN.O=C1C=C(CO)C(=O)N1

| product | barrier (kcal/mol) | reaction energy (kcal/mol) |
|---|---|---|
| CNC1(CO)CC(=O)NC1=O | 30.3 ± 0.8 | -22.5 ± 0.8 |


From CN.O=C1C=C([N+](=O)[O-])C(=O)N1

| product | barrier (kcal/mol) | reaction energy (kcal/mol) |
|---|---|---|
| C=[NH2+].O=C1C=C(N([O-])O)C(=O)N1 | 36.8 ± 2.2 | 32.8 ± 2.2 |